Calculated relative energies of isomers, kcal/mol (electronic energies, gas phase; best shapes found; from a machine-learned potential)

| isomer | energy |
|---|---|
| C=CBC/C=C/OC | 0.0 |
| C=CB1CCC1OC | 1.4 ± 0.6 |
| C=C=BCCCOC | 28.4 ± 0.6 |
| C=C=BC(CC)OC | 31.5 ± 0.6 |

| isomer | energy |
|---|---|
| C[C@]12CC[C@](O)(C1)N=N2 | 0.0 |
| CC1(N=N)CCC(=O)C1 | 3.1 ± 0.6 |
| C=C(O)C1CC(C)=NN1 | 5.6 ± 0.6 |
| C=CC1(O)CC(C)=NN1 | 8.8 ± 0.6 |
| CC1(N=N)CC=C(O)C1 | 15.5 ± 0.6 |
| C[C@]12CC(=O)[C@H](C1)N2N | 21.4 ± 0.7 |
| CC(C)(CC=C=O)N=N | 24.8 ± 0.6 |
| C[C@]12C=C(O)[C@H](C1)N2N | 46.1 ± 0.6 |
| CC1([NH+]=N)CC=C([O-])C1 | 51.4 ± 2.1 |